Calculated reaction energies (gas phase, electronic energies; products apart; ±2 kJ/mol)

From SC1C=CNC=C1
→ C1=[NH+][CH-][C@@H]2S[C@@H]2C1: reaction energy 123 kJ/mol
→ S.c1ccncc1: reaction energy -31 kJ/mol
→ C1=C[C@@H]2S[C@@H]2CN1: reaction energy 19 kJ/mol
→ S[C@@H]1[C@@H]2C=NC[C@H]12: reaction energy 63 kJ/mol